Calculated reaction energies (gas phase, no zero-point energy; products apart; ±0.02 eV)

CN[C@]1(SC)O[C@@H]1S
- CNC(=O)C(S)SC: ΔE = -1.71 eV
- C/[NH+]=C(\SC)C(O)[S-]: ΔE = -0.45 eV
- CNC(O)(C=S)SC: ΔE = -0.70 eV
- C/N=C1/OC1S.CS: ΔE = 1.03 eV
C=C1OC(C)(F)S1
- C=C=S.CC(=O)F: ΔE = 0.06 eV
- C=C=O.CC(F)=S: ΔE = 0.46 eV